Calculated reaction path (gas phase, no zero-point energy; machine-learned potential, ±2 kJ/mol)

C/C=C(C)/C(S)=C(\F)COC → C=C(F)C(=S)/C(C)=C/C.CO (loss of methanol)

Start (Å)
C 0.320 2.427 2.919
C 0.359 1.453 1.787
C -0.673 0.773 1.266
C -2.093 0.842 1.751
C -0.450 -0.142 0.125
S -1.155 -1.769 0.282
C 0.209 0.173 -0.997
F 0.784 1.388 -1.126
C 0.399 -0.695 -2.191
O 1.362 -1.698 -1.911
C 1.528 -2.557 -3.021
H 0.986 2.105 3.721
H 0.672 3.405 2.588
H -0.674 2.553 3.338
H 1.334 1.289 1.345
H -2.439 -0.144 2.064
H -2.753 1.177 0.950
H -2.207 1.516 2.593
H -0.136 -2.412 -0.299
H -0.556 -1.166 -2.453
H 0.729 -0.074 -3.027
H 0.592 -3.065 -3.267
H 1.869 -2.001 -3.899
H 2.278 -3.292 -2.747

Saddle point (Å), 131 kJ/mol above the start
C 0.258 2.433 2.923
C 0.312 1.547 1.720
C -0.691 0.833 1.192
C -2.098 0.785 1.714
C -0.423 -0.045 0.026
S -0.899 -1.692 0.084
C 0.244 0.400 -1.096
F 0.888 1.598 -1.123
C 0.387 -0.398 -2.245
O 1.399 -1.802 -1.783
C 1.260 -2.887 -2.708
H 0.907 2.045 3.710
H 0.626 3.428 2.673
H -0.742 2.536 3.332
H 1.284 1.468 1.248
H -2.364 -0.238 1.979
H -2.797 1.109 0.941
H -2.230 1.419 2.584
H 0.760 -2.000 -1.003
H -0.471 -1.003 -2.512
H 0.974 0.009 -3.057
H 0.207 -3.130 -2.854
H 1.712 -2.581 -3.647
H 1.785 -3.750 -2.307

Product (Å), 14 kJ/mol from the start
C 0.361 2.772 2.890
C 0.315 1.980 1.628
C -0.546 0.990 1.312
C -1.644 0.509 2.213
C -0.336 0.262 0.055
S -0.956 -1.236 -0.191
C 0.470 0.899 -1.013
F 0.147 2.192 -1.235
C 1.435 0.334 -1.727
O 0.702 -2.595 -2.823
C 0.132 -3.848 -3.149
H 1.322 2.623 3.384
H 0.288 3.837 2.664
H -0.425 2.512 3.592
H 1.086 2.228 0.910
H -1.409 -0.476 2.615
H -2.573 0.405 1.653
H -1.812 1.192 3.039
H 0.093 -2.135 -2.233
H 1.692 -0.700 -1.573
H 1.958 0.907 -2.477
H -0.772 -3.738 -3.752
H 0.869 -4.398 -3.730
H -0.109 -4.432 -2.258

Bond lengths, start to saddle to product (Å; atoms in order): S6–H19 1.34, 2.01, 2.47; C9–O10 1.42, 1.79, 3.21; O10–H19 2.31, 1.03, 0.96


CCNC(C)(O)CN → CC(=O)CN.CCN

Start (Å)
C 0.727 2.623 0.930
C 0.031 1.306 0.646
N 0.941 0.435 -0.094
C 0.429 -0.831 -0.598
C -0.529 -0.694 -1.770
O 1.558 -1.524 -1.111
C -0.180 -1.676 0.527
N -1.559 -1.306 0.848
H 0.075 3.289 1.494
H 1.637 2.459 1.505
H 0.998 3.128 0.001
H -0.907 1.488 0.112
H -0.237 0.815 1.578
H 1.306 0.946 -0.891
H -1.408 -0.119 -1.484
H -0.021 -0.186 -2.588
H -0.843 -1.676 -2.123
H 2.268 -1.354 -0.482
H -0.072 -2.716 0.208
H 0.435 -1.537 1.418
H -1.836 -1.745 1.716
H -2.187 -1.660 0.140

Saddle point (Å), 151 kJ/mol above the start
C 1.124 2.418 1.194
C 0.265 1.198 0.921
N 0.791 0.464 -0.238
C 0.337 -0.967 -0.679
C -0.389 -0.880 -2.011
O 1.593 -1.487 -0.745
C -0.506 -1.639 0.397
N -1.836 -1.047 0.556
H 0.734 2.969 2.046
H 2.151 2.128 1.412
H 1.134 3.091 0.336
H -0.772 1.468 0.736
H 0.277 0.525 1.775
H 0.797 1.064 -1.057
H -1.316 -0.309 -1.949
H 0.270 -0.424 -2.749
H -0.614 -1.890 -2.352
H 1.776 -0.213 -0.247
H -0.515 -2.698 0.122
H 0.033 -1.571 1.342
H -2.277 -1.414 1.389
H -2.432 -1.317 -0.216

Product (Å), 20 kJ/mol from the start
C 1.895 2.535 1.686
C 0.557 1.893 1.349
N 0.442 1.380 -0.015
C 0.049 -1.571 -1.020
C -0.541 -1.209 -2.351
O 1.246 -1.599 -0.823
C -0.909 -1.836 0.126
N -2.176 -2.412 -0.309
H 1.907 2.911 2.711
H 2.704 1.812 1.581
H 2.101 3.371 1.017
H -0.248 2.612 1.502
H 0.369 1.064 2.032
H 0.585 2.135 -0.674
H -1.243 -0.386 -2.218
H 0.254 -0.931 -3.037
H -1.114 -2.045 -2.748
H 1.178 0.707 -0.195
H -0.367 -2.415 0.877
H -1.105 -0.845 0.544
H -2.877 -2.297 0.409
H -2.081 -3.406 -0.461

Bond lengths, start to saddle to product (Å; atoms in order): N3–C4 1.46, 1.57, 3.14; O6–H18 0.96, 1.38, 2.39; N3–H18 2.26, 1.20, 1.01


C=CCC(O)=C=S → O[C@@]12C[C@@H]1CC2=S

Start (Å)
C 2.024 0.896 -0.480
C 1.229 -0.142 -0.234
C 0.158 -0.147 0.810
C -1.218 -0.329 0.246
O -2.167 -0.584 1.212
C -1.504 -0.243 -1.038
S -1.858 -0.136 -2.558
H 2.787 0.848 -1.242
H 1.933 1.816 0.080
H 1.337 -1.051 -0.817
H 0.182 0.780 1.387
H 0.319 -0.968 1.514
H -3.030 -0.649 0.797

Saddle point (Å), 74 kJ/mol above the start
C 1.231 0.760 -0.825
C 1.257 -0.341 -0.011
C 0.369 -0.264 1.191
C -0.886 -0.154 0.385
O -2.080 -0.455 0.950
C -0.733 0.217 -0.910
S -1.437 0.304 -2.359
H 1.621 0.715 -1.830
H 1.057 1.744 -0.412
H 1.589 -1.304 -0.372
H 0.560 0.600 1.830
H 0.369 -1.167 1.798
H -2.727 -0.563 0.244

Product (Å), -15 kJ/mol from the start
C 0.952 0.739 -0.850
C 0.931 -0.451 0.093
C 0.320 -0.042 1.378
C -0.699 -0.230 0.311
O -1.730 -1.083 0.492
C -0.566 0.601 -0.862
S -1.651 0.710 -2.076
H 1.369 0.561 -1.836
H 1.355 1.653 -0.419
H 1.362 -1.420 -0.100
H 0.525 0.951 1.763
H 0.240 -0.815 2.130
H -2.220 -1.085 -0.346

Bond lengths, start to saddle to product (Å; atoms in order): C1–C6 3.75, 2.04, 1.52; C2–C4 2.50, 2.19, 1.66